Partners for C=CC(=O)CS(C)=O: lowest calculated barriers found (gas phase, no zero-point energy; reactants and products apart; closed-shell steps only)

- dimethylborane → CB(C)CCC(=O)CS(C)=O (barrier 5.7 ± 0.8 kcal/mol, reaction energy -35.6 ± 0.8 kcal/mol)
- cyclopentadiene → CS(=O)CC(=O)C1CC2C=CC1C2 (barrier 11.4 ± 0.9 kcal/mol, reaction energy -27.5 ± 0.9 kcal/mol)
- formonitrile oxide → CS(=O)CC(=O)C1C=NOC1 (barrier 12.0 ± 0.8 kcal/mol, reaction energy -41.3 ± 0.8 kcal/mol)
- hydrogen cyanide → CS(=O)CC1=CCN=CO1 (barrier 27.4 ± 0.7 kcal/mol, reaction energy -14.7 ± 0.7 kcal/mol)
- methyl vinyl ether → CO/C=C\C/C=C(\O)CS(C)=O (barrier 32.9 ± 0.8 kcal/mol, reaction energy -15.6 ± 0.8 kcal/mol)
- hydrazine → CS(=O)CC(=O)CCNN (barrier 36.9 ± 0.7 kcal/mol, reaction energy -19.2 ± 0.7 kcal/mol)
- phosphine → C/C=C(/CS(C)=O)OP (barrier 37.8 ± 2.1 kcal/mol, reaction energy -15.9 ± 0.6 kcal/mol)
- ethanol → C=CC(O)(CS(C)=O)OCC (barrier 41.2 ± 0.8 kcal/mol, reaction energy -7.6 ± 0.8 kcal/mol)
- trimethylphosphine → CP(C)CC/C=C(\O)CS(C)=O (barrier 52.9 ± 0.9 kcal/mol, reaction energy -16.4 ± 0.8 kcal/mol)
- methylamine → C=C.CNC(=O)CS(C)=O (barrier 67.4 ± 0.7 kcal/mol, reaction energy -15.7 ± 0.7 kcal/mol)
- trimethylamine → C=CC(O)(CN(C)C)CS(C)=O (barrier 79.6 ± 0.8 kcal/mol, reaction energy -10.9 ± 0.8 kcal/mol)